Computed reactant, transition state and product (electronic energies, gas phase; ±0.4 kcal/mol)

C=C(C)N(C)C → C=C([CH2-])[NH+](C)C ([1,3] hydrogen shift)

Start (Å)
C -1.62 0.84 -0.59
C -0.43 0.22 -0.64
C 0.43 0.32 -1.86
N 0.05 -0.60 0.38
C 1.47 -0.51 0.67
C -0.75 -0.66 1.58
H -2.27 0.82 0.27
H -1.97 1.38 -1.46
H 1.32 0.92 -1.68
H -0.13 0.80 -2.67
H 0.75 -0.67 -2.20
H 1.74 -1.31 1.36
H 1.74 0.45 1.14
H 2.06 -0.63 -0.23
H -0.30 -1.37 2.27
H -1.75 -1.01 1.34
H -0.83 0.32 2.08

Saddle point (Å), 70.7 kcal/mol above the start
C -1.04 1.52 -0.42
C -0.29 0.48 -0.80
C 0.10 -0.18 -2.03
N 0.21 -0.51 0.22
C 1.38 -0.07 0.98
C -0.85 -1.07 1.05
H -1.36 1.67 0.60
H -1.37 2.24 -1.16
H 1.19 -0.15 -2.18
H -0.43 0.09 -2.94
H 0.32 -1.16 -0.82
H 1.79 -0.92 1.52
H 1.10 0.71 1.69
H 2.12 0.32 0.29
H -0.44 -1.88 1.66
H -1.63 -1.46 0.39
H -1.28 -0.31 1.70

Product (Å), 57.4 kcal/mol from the start
C -0.96 1.50 -0.36
C -0.31 0.41 -0.88
C -0.04 -0.08 -2.14
N 0.26 -0.53 0.16
C 1.33 0.10 0.98
C -0.79 -1.15 1.00
H -1.28 1.54 0.68
H -1.32 2.27 -1.02
H 0.77 -0.78 -2.30
H -0.43 0.43 -3.01
H 0.67 -1.27 -0.41
H 1.78 -0.66 1.62
H 0.88 0.89 1.57
H 2.06 0.52 0.30
H -0.34 -1.93 1.62
H -1.54 -1.56 0.33
H -1.23 -0.39 1.62

Changing bonds at start, saddle and product (Å; atoms numbered as listed): C3–H11 1.09, 1.57, 2.22; N4–H11 2.67, 1.23, 1.02